Calculated relative energies of isomers, kcal/mol (electronic energies, gas phase; best shapes found)

C=NC1=CC(C)(Cl)PC1 < C/N=C1/CP[C@@]2(Cl)C[C@@H]12 < C/N=C1/CP2[C@@H]1[C@@]2(C)Cl < C=N[C@]12CP[C@](Cl)(C1)C2
0, 8 ± 1, 10 ± 1, 12 ± 1

CN1C(=P)CN2[C@@H]1[C@@H]2N < C[N+]1=CC(N)N=C[C-]1P < CN1C(P)=CN2[C@@H]1[C@@H]2N
0, 2 ± 1, 9 ± 1

C=C[C@@H]1N=CC[C@@H]1C < C=C/C=N/CCC=C ≈ C[C@H]1C=CN2[C@H]1[C@@H]2C < C=CC/C=N\C=C\C
0, 17 ± 1, 17 ± 1, 18 ± 1

CC(C)(Br)C1(C)CS1 < CC(=S)CC(C)(C)Br < CC1(C)CSC1(C)Br < CC(C)(Br)C1CSC1 ≈ C/C(=C\S)C(C)(C)Br < C=C(CS)C(C)(C)Br < C/C(=C/S)C(C)(C)Br
0, 1 ± 1, 2 ± 1, 3 ± 1, 3 ± 1, 6 ± 1, 7 ± 1

N#CC(N)(F)C=O < N=C(F)/C=N/C=O < NC(F)=C=NC=O < N=C(F)C1=NC1O < [NH2+]=C=C(F)/N=C/[O-]
0, 2 ± 1, 29 ± 1, 33 ± 1, 35 ± 1

COC/[S+]=C(\C)O < C[OH+]CSC(C)=O < COC[SH+]C(C)=O
0, 6 ± 1, 11 ± 1

CCC1OCCC(=O)O1 < CCC1OCC=C(O)O1 < CCC(O)OCC=C=O
0, 18 ± 1, 29 ± 1

CC1(Cl)C=NOC1 < CC1CON=C1Cl < CC(C)=C(Cl)N=O < CC/C=C(/Cl)N=O < C=C(C)C(Cl)N=O
0, 2 ± 1, 19 ± 1, 24 ± 1, 27 ± 1

C=C[C@@H]1C[C@H](CC)C1=O < C=CC(C=O)C/C=C/C < C=C[C@@H]1C[C@]1(C=O)CC ≈ C=C[C@]1(C=O)C[C@@H]1CC < C=CC1=C(O)C(CC)C1 < C=CC1CC(CC)=C1O
0, 4 ± 1, 5 ± 1, 5 ± 1, 8 ± 1, 13 ± 1

C=C(SSCC)C1=NOCN1 < C=N/C(=N\O)C(=C)SSCC < C=N/C(N=O)=C(/C)SSCC < C=C(SSCC)/C(N=O)=N/C < C=C1SSC(C)[NH+](C)/C1=N/[O-]
0, 13 ± 2, 27 ± 2, 31 ± 2, 37 ± 2